Calculated relative energies of isomers, kcal/mol (gas phase, electronic energies; best shapes found; machine-learned potential, ±0.5 kcal/mol)

CO[SiH2]C(CC#N)OC  0
COC1(OC)CC=N[SiH2]1  21
COC([SiH3])(CC#N)OC  34
COC([SiH3])(C=C=N)OC  60

CC1NCC=[N+]1[S-]  0
CC(S)/N=C\C=N  3
CC1NC=CN1S  4
C/C=N\C/C=N/S  11
C[CH-]/[NH+]=C\C=N\S  26

C/C=C\C(=O)C#CCC  0
C=C/C=C(\O)C#CCC  5
C=CC1C(=O)/C1=C\CC  21
CC=C=C(O)C#CCC  24
C/C=C\C(O)=C=C1CC1  29

C[C@]1(Cl)OCC[C@H]1N  0
C[C@H]1OCC[C@@]1(N)Cl  3
C=C[C@@H](N)[C@](C)(O)Cl  10
C=C(Cl)C(N)CCO  18

C/C=C(/C)C(Cl)OCl  0
C=C(CC)C(Cl)OCl  1
CC1(C(Cl)OCl)CC1  4

COC(C)(OC)c1ccco1  0
C=C=CC(=O)C(C)(OC)OC  31
COC1(OC)CC12C=CCO2  35